Calculated barriers (gas phase, electronic energies; from a machine-learned potential, ±0.5 kcal/mol)

reactant: COc1cc[n:2][nH:1]1
product: COc1cc[nH:2][n:1]1
bonds: broken N1–H3; formed N2–H3
barrier: 47.4 kcal/mol

reactant: CO[c:1]1ccn[nH:2]1
product: CO[CH:1]1C=CN=[N:2]1
bonds: broken N2–H3; formed C1–H3
barrier: 58.9 kcal/mol

reactant: C[O:2]c1ccn[nH:1]1
product: C[OH+:2]c1cc[n-][n:1]1
bonds: broken N1–H3; formed O2–H3
barrier: 72.0 kcal/mol

reactant: COc1c[cH:3][n:2][nH:1]1
product: COC(C=[C:3]=[NH:2])=[NH:1]
bonds: broken N1–N2, C3–H4; formed N2–H4
barrier: 85.4 kcal/mol